Calculated reaction path (gas phase, electronic energies; from a machine-learned potential, ±2 kJ/mol)

CN1C(=O)NCC1F → Cn1cc[nH]c1=O.F (loss of hydrogen fluoride)

Reactant (Å):
C -1.8 0.7 0.6
N -0.6 0.1 0.0
C -0.2 -1.2 0.3
O -1.0 -2.0 0.8
N 1.1 -1.4 -0.1
C 1.6 -0.2 -0.8
C 0.6 0.9 -0.3
F 1.1 1.5 0.8
H -1.5 1.3 1.5
H -2.2 1.4 -0.2
H -2.5 -0.1 0.8
H 1.4 -2.3 -0.3
H 1.5 -0.3 -1.9
H 2.6 0.1 -0.5
H 0.4 1.6 -1.1

Transition state (Å), 192 kJ/mol above it:
C -1.7 0.7 0.6
N -0.6 0.1 -0.1
C -0.3 -1.3 0.2
O -1.0 -2.0 0.9
N 0.9 -1.5 -0.4
C 1.4 -0.2 -0.9
C 0.3 0.7 -0.7
F 1.7 1.4 0.8
H -1.4 1.2 1.5
H -2.1 1.5 -0.0
H -2.5 0.0 0.8
H 1.4 -2.3 -0.2
H 1.9 -0.3 -1.9
H 2.0 0.4 -0.1
H 0.3 1.7 -1.0

Product (Å), at 22 kJ/mol:
C -1.8 0.7 0.5
N -0.7 0.1 -0.1
C -0.4 -1.3 0.1
O -1.1 -2.1 0.8
N 0.8 -1.5 -0.6
C 1.2 -0.3 -1.1
C 0.4 0.6 -0.8
F 2.4 1.3 1.4
H -1.5 1.5 1.3
H -2.4 1.2 -0.2
H -2.4 -0.0 1.0
H 1.3 -2.4 -0.5
H 2.1 -0.3 -1.7
H 2.0 0.9 0.6
H 0.3 1.7 -1.1

Changing bonds at start, saddle and product (Å; atoms numbered as listed): C6–H14 1.09, 1.21, 2.27; C7–F8 1.40, 2.24, 3.08; F8–H14 2.44, 1.41, 0.93


O=CCC(=O)O/N=C/C1CO1 → N#CC1CO1.O=CCC(=O)O

Reactant (Å):
C -0.4 -2.9 -0.6
C -0.6 -1.4 -0.2
O -1.2 -0.6 -0.8
O 0.1 -1.1 0.9
N -0.2 0.1 1.5
C 0.5 1.1 0.9
C -0.2 -3.0 -2.1
O 0.6 -3.8 -2.6
C 0.3 2.4 1.4
C 0.4 3.5 0.4
O 1.5 3.3 1.4
H -1.3 -3.4 -0.3
H 0.5 -3.3 -0.1
H 1.2 0.9 0.2
H -0.8 -2.4 -2.7
H -0.3 2.6 2.3
H 0.7 3.3 -0.6
H -0.1 4.5 0.6

Transition state (Å), 149 kJ/mol above it:
C 0.2 -2.8 -0.7
C -0.3 -1.4 -0.2
O 0.1 -0.4 -0.9
O -1.0 -1.4 0.8
N -0.8 0.2 1.8
C -0.2 1.0 1.1
C 0.4 -2.8 -2.2
O 1.3 -3.4 -2.7
C 0.1 2.4 1.5
C 0.1 3.5 0.5
O 1.3 2.9 0.9
H -0.6 -3.5 -0.4
H 1.1 -3.1 -0.2
H 0.0 0.5 0.0
H -0.4 -2.4 -2.8
H -0.0 2.7 2.6
H -0.2 3.2 -0.5
H -0.1 4.5 0.8

Product (Å), at -160 kJ/mol:
C -0.2 -3.7 -0.8
C -0.2 -2.3 -0.1
O 0.8 -1.5 -0.5
O -1.1 -2.0 0.7
N 0.6 1.1 0.6
C 0.4 2.2 1.1
C -0.0 -3.6 -2.3
O 0.8 -4.2 -2.9
C 0.2 3.5 1.7
C -0.1 4.6 0.8
O 1.2 4.4 1.4
H -1.1 -4.2 -0.5
H 0.7 -4.2 -0.4
H 0.7 -0.7 -0.1
H -0.7 -2.8 -2.7
H -0.2 3.4 2.7
H -0.1 4.4 -0.3
H -0.7 5.4 1.2

Bond lengths, start to saddle to product (Å; atoms in order): O4–N5 1.44, 1.91, 3.54; C6–H14 1.09, 1.26, 3.05; O3–H14 3.03, 1.32, 0.98


FCCc1cccs1 → C=Cc1cccs1.F (loss of hydrogen fluoride)

Reactant (Å):
C -0.6 -1.4 -0.0
C -1.7 -1.1 0.9
F -1.3 -0.7 2.1
C 0.2 -0.2 -0.4
C 0.9 0.7 0.4
C 1.5 1.8 -0.3
C 1.2 1.7 -1.7
S 0.3 0.3 -2.1
H 0.1 -2.1 0.4
H -1.0 -1.9 -0.9
H -2.3 -2.0 1.1
H -2.4 -0.3 0.5
H 1.0 0.6 1.5
H 2.0 2.6 0.1
H 1.5 2.4 -2.4

Transition state (Å), 258 kJ/mol above it:
C -0.7 -1.3 -0.1
C -1.7 -1.1 0.8
F -0.7 -1.7 2.3
C 0.1 -0.1 -0.5
C 0.8 0.8 0.2
C 1.4 1.8 -0.5
C 1.2 1.7 -1.9
S 0.2 0.3 -2.2
H -0.3 -1.7 1.1
H -0.7 -2.1 -0.8
H -2.5 -1.9 0.9
H -2.0 -0.1 1.2
H 0.9 0.7 1.3
H 2.0 2.6 -0.1
H 1.5 2.3 -2.7

Product (Å), at 25 kJ/mol:
C -1.1 -1.0 -0.2
C -1.6 -1.2 1.0
F 1.0 -2.7 1.6
C -0.2 0.1 -0.6
C 0.2 1.2 0.2
C 1.0 2.1 -0.5
C 1.2 1.7 -1.8
S 0.4 0.2 -2.2
H 0.3 -2.2 1.2
H -1.2 -1.8 -1.0
H -2.3 -2.0 1.2
H -1.5 -0.5 1.8
H -0.0 1.3 1.2
H 1.5 3.0 -0.1
H 1.8 2.2 -2.6

Bond lengths, start to saddle to product (Å; atoms in order): C1–H9 1.09, 1.31, 2.31; C2–F3 1.39, 1.90, 3.12; F3–H9 2.59, 1.31, 0.93